Calculated relative energies of isomers, kcal/mol (electronic energies, gas phase; best shapes found)

| isomer | energy |
|---|---|
| N=C1CCC(=O)N1 | 0.0 |
| NC1=NC(=O)CC1 | 2.7 ± 0.5 |
| NC1=CCC(=O)N1 | 11.7 ± 0.5 |
| NC1=CCC(O)=N1 | 20.9 ± 0.5 |
| NC1=NC(O)=CC1 | 20.9 ± 0.5 |
| CCC(=O)N=C=N | 25.5 ± 0.5 |

---

| isomer | energy |
|---|---|
| CC1=C(C)P[SiH2]C1 | 0.0 |
| C[C@@H]1P2[SiH2]C[C@@]12C | 9.1 ± 0.5 |
| CC(C)=C(C)P=[SiH2] | 28.6 ± 0.5 |

---

| isomer | energy |
|---|---|
| CC[C@@H]1[C@H](C)CC[C@@]1(C)O | 0.0 |
| CC[C@@H](C)[C@@H](CC)C(C)=O | 1.8 ± 0.4 |
| CCCC(C)CCC(C)=O | 1.9 ± 0.4 |
| C=C(O)[C@H](CC)[C@H](C)CC | 13.7 ± 0.4 |
| C=C[C@@H](CC)[C@](C)(O)CC | 18.0 ± 0.4 |

---

| isomer | energy |
|---|---|
| C[C@@H]1CC[C@@H](Br)P(C)C1 | 0.0 |
| C=C(C)CCC(Br)PC | 23.9 ± 0.6 |
| C=C(C)CCC=[PH](C)Br | 34.9 ± 0.6 |

---

| isomer | energy |
|---|---|
| C=C(CCO)N=O | 0.0 |
| CC1=[N+]([O-])OCC1 | 6.3 ± 0.5 |
| CC1(N=O)CCO1 | 6.8 ± 0.5 |
| CC(CC[O-])=[N+]=O | 44.7 ± 2.1 |

---

| isomer | energy |
|---|---|
| C=C[C@@]1(F)C[C@H]1C#N | 0.0 |
| FC1=CCN=C=CC1 | 18.3 ± 0.6 |
| C=C=C(F)CC=C=N | 32.4 ± 0.6 |

---

| isomer | energy |
|---|---|
| C=C(O)C(=C)C#N | 0.0 |
| C=C1OC(=N)C1=C | 20.2 ± 0.5 |
| C=CC(=C)OC#N | 20.7 ± 0.5 |

---

| isomer | energy |
|---|---|
| C=CC(O)(C=N)C(C)=O | 0.0 |
| C=C[C@@]1(O)C=NO[C@H]1C | 28.4 ± 0.6 |
| C=C[C@@]1(O)[C]NO[C@H]1C | 62.6 ± 0.6 |

---

| isomer | energy |
|---|---|
| C=CC[C@H]1C(N)=NC[C@H]1C | 0.0 |
| CC1CCCCN(C#N)C1 | 0.6 ± 0.7 |
| C[C@@H]1CN2CCC[C@H]1C2=N | 5.1 ± 0.7 |

---

| isomer | energy |
|---|---|
| CO/C(C=O)=C(/C)CO | 0.0 |
| C=C(CO)/C(=C/O)OC | 9.4 ± 0.4 |
| COC1=C(CO)CC1O | 14.1 ± 0.4 |
| CO[C@@]12O[C@@H]1C[C@H]2CO | 22.9 ± 0.4 |